Computed reactions, easiest found (gas phase, electronic energies; ±0.4 kcal/mol)

From C1[BH-]2C3CC1[O+]23

| product | reaction energy (kcal/mol) | barrier (kcal/mol) | kind |
|---|---|---|---|
| C=CCC1BO1 | -19.6 | 18.6 |  |
| B1O[C@@H]2C[C@H]1C2 | -38.2 | 24.4 |  |